Easiest reactions found, calculated (electronic energies, gas phase; relative to separate molecules; products apart, ions in contact; closed-shell steps only; machine-learned potential)

{"reactant": "C=C(C)/C(=C\\C)C(=O)Br", "reactions_kcal_mol": [{"product": "C=CC(C(=O)Br)=C(C)C", "barrier": 39, "reaction_energy": 2, "error": 1, "type": "[1,5] hydrogen shift"}, {"product": "CC1=C(C(=O)Br)C(C)C1", "barrier": 42, "reaction_energy": 3, "error": 1, "type": "ring closure (ring of 4)"}, {"product": "Br.C=CC(=C=O)C(=C)C", "barrier": 46, "reaction_energy": 31, "error": 1, "type": "loss of hydrogen bromide"}, {"product": "C=C/C(C(=C)C)=C(\\O)Br", "barrier": 71, "reaction_energy": 19, "error": 1, "type": "[1,5] hydrogen shift"}]}

{"reactant": "C/C=C(\\OCC)C(N)C#N", "reactions_kcal_mol": [{"product": "C/C=C(/C=N)OCC.[C-]#[NH+]", "barrier": 52, "reaction_energy": 35, "error": 1}, {"product": "C/C=C(\\O)C(N)C#N.C=C", "barrier": 67, "reaction_energy": 17, "error": 1, "type": "loss of ethylene"}, {"product": "CC=C=C(N)C#N.CCO", "barrier": 68, "reaction_energy": 28, "error": 1, "type": "loss of ethanol"}, {"product": "CC#COCC.N=C=CN", "barrier": 93, "reaction_energy": 73, "error": 1}]}

{"reactant": "CCOC(CC)C(C)(C)C", "reactions_kcal_mol": [{"product": "C/C=C/C(C)(C)C.CCO", "barrier": 69, "reaction_energy": 16, "error": 1, "type": "loss of ethanol"}, {"product": "CC=O.CCCC(C)(C)C", "barrier": 89, "reaction_energy": 5, "error": 2, "type": "loss of acetaldehyde"}, {"product": "CCCCC(O)C(C)(C)C", "barrier": 112, "reaction_energy": -8, "error": 2}]}

{"reactant": "CCC(O)(O)C(C)[SiH3]", "reactions_kcal_mol": [{"product": "C/C=C(/O)CC.O[SiH3]", "barrier": 41, "reaction_energy": -3, "error": 1}, {"product": "CCC(=O)C(C)[SiH3].O", "barrier": 44, "reaction_energy": 5, "error": 1, "type": "loss of water"}, {"product": "C/C=C(/O)C(C)[SiH3].O", "barrier": 66, "reaction_energy": 19, "error": 1, "type": "loss of water"}, {"product": "CCC(=O)O.CC[SiH3]", "barrier": 74, "reaction_energy": -2, "error": 1}, {"product": "CC.CC([SiH3])C(=O)O", "barrier": 79, "reaction_energy": -3, "error": 1, "type": "loss of ethane"}, {"product": "CCC(O)(CC)O[SiH3]", "barrier": 79, "reaction_energy": -24, "error": 1}]}

{"reactant": "C=C1[C@@H]2CCC[C@@H](C2)[C@@]1(C)O", "reactions_kcal_mol": [{"product": "C[C@@]12O[C@]1(C)[C@H]1CCC[C@@H]2C1", "barrier": 68, "reaction_energy": 4, "error": 1}, {"product": "C[C@]12[C@@H]3C[C@H]1C[C@@H](C3)[C@@]2(C)O", "barrier": 73, "reaction_energy": 5, "error": 2}, {"product": "C=C1C(C)=C2CCCC1C2.O", "barrier": 86, "reaction_energy": 42, "error": 1, "type": "loss of water"}, {"product": "C=C(C(C)=O)C1CCCCC1", "barrier": 92, "reaction_energy": 2, "error": 1}]}

{"reactant": "FC(=S)OCCl.O=C1NC1C=S", "reactions_kcal_mol": [{"product": "O=C1[C@@H](C=S)N1[C@@](F)(S)OCCl", "barrier": 41, "reaction_energy": -5, "error": 1, "type": "addition"}, {"product": "F.[O-]C1=NC1C=S.[S+]#COCCl", "barrier": 43, "reaction_energy": 36, "error": 1, "type": "loss of hydrogen fluoride"}]}

{"reactant": "C[C@@H]1C=C[C@]1(Cl)CON", "reactions_kcal_mol": [{"product": "C/C=C/C=C(/Cl)CON", "barrier": 30, "reaction_energy": -10, "error": 1, "type": "ring opening"}, {"product": "CC1C=C/C1=C\\ON.Cl", "barrier": 51, "reaction_energy": 17, "error": 1, "type": "loss of hydrogen chloride"}, {"product": "CC1=CC=C1CON.Cl", "barrier": 63, "reaction_energy": 50, "error": 1, "type": "loss of hydrogen chloride"}, {"product": "C[C@@H]1[C@@H]2OC[C@@]1(Cl)[C@H]2N", "barrier": 66, "reaction_energy": -47, "error": 2}]}

{"reactant": "CCCC1(CC)CS1", "reactions_kcal_mol": [{"product": "CCC/C(=C\\S)CC", "barrier": 56, "reaction_energy": 4, "error": 2}, {"product": "CCC/C(=C/S)CC", "barrier": 56, "reaction_energy": 4, "error": 2}, {"product": "CC/C=C(/CC)CS", "barrier": 57, "reaction_energy": 5, "error": 1}, {"product": "C/C=C(\\CS)CCC", "barrier": 57, "reaction_energy": 5, "error": 1}, {"product": "CC/C=C(\\CC)CS", "barrier": 58, "reaction_energy": 5, "error": 1}, {"product": "C/C=C(/CS)CCC", "barrier": 59, "reaction_energy": 5, "error": 1}, {"product": "CCCCC(=S)CC", "barrier": 76, "reaction_energy": 1, "error": 2}]}